Calculated reaction energies (electronic energies, gas phase; products apart; closed-shell steps only; from a machine-learned potential, ±0.5 kcal/mol)

{"reactant": "CC(=O)OC(C=O)CC(C)(C)C", "reactions_kcal_mol": [{"product": "CC(C)(C)CC1=COC(C)(O)O1", "reaction_energy": 11}, {"product": "CC(=O)O.CC(C)(C)/C=C/C=O", "reaction_energy": 9, "type": "loss of acetic acid"}, {"product": "C=O.CC(=O)O/C=C/C(C)(C)C", "reaction_energy": 30, "type": "loss of formaldehyde"}, {"product": "CC(=O)OC1COCC(C)(C)C1", "reaction_energy": -4}]}


{"reactant": "COC(=O)CC(=O)OO", "reactions_kcal_mol": [{"product": "COC1(O)CC(=O)OO1", "reaction_energy": 9}, {"product": "CO/C(O)=C\\C(=O)OO", "reaction_energy": 20, "type": "[1,3] hydrogen shift"}, {"product": "COC(=O)/C=C(\\O)OO", "reaction_energy": 13, "type": "[1,3] hydrogen shift"}, {"product": "CO.O=C=CC(=O)OO", "reaction_energy": 36, "type": "loss of methanol"}]}


{"reactant": "C[C@](F)(SN)[C@@]1(O)BC1", "reactions_kcal_mol": [{"product": "C/C(SN)=C(/O)CBF", "reaction_energy": -72}, {"product": "B/C=C(/O)C(C)(F)SN", "reaction_energy": -23}]}